Addition: 6 computed examples (gas phase, electronic energies; relative to separate molecules; closed-shell steps only; from a machine-learned potential, ±0.6 kcal/mol)

reaction energy in kcal/mol
- CS/C=C\C=O.Cl → CSC(Cl)/C=C/O: -4
- C=CO.O=C/C=C/Oc1ccccc1 → O=CCC(C=O)COc1ccccc1: -27
- CP(C)C.NC/C=C/C=O → CP(C)CC(O)/C=C/CN: -9
- C/C=C/C=O.CCO → C/C=C/C(O)OCC: -10
- ClC1=CCSC1.NOC1=COC1 → NOC1(C2(Cl)C=CSC2)COC1: -36
- BO.O=C/C=C/c1ccc(Cl)cc1 → BOC1(/C=C/C=O)C=CC(Cl)=CC1: 25